Isomers by computed energy, kcal/mol (gas phase, no zero-point energy; best shapes found; machine-learned potential, ±0.6 kcal/mol)

O=C1COCCN1CO < C=CN(CO)C(=O)CO < C=NCCOCC(=O)O < OCN1CCOC=C1O < O=CCOC/C=N/CO
0.0, 8.1, 15.7, 25.6, 37.6

---

C=C=C1[C@H](CC)N(O)C[C@H]1N < C=C=C([C@@H](C)N)[C@H](CC)N=O < C=C=CC(CC)N(O)CC=N < C=C=C(CCC)C(N)CN=O < C#C[C-]1[C@H](CC)N(O)C[C@H]1[NH3+]
0.0, 16.3, 17.5, 17.8, 57.2

---

CC1(C)C(=S)NC1N < CC1(C)C(S)=NC1N < CC1(C)C([S-])=NC1[NH3+]
0.0, 13.8, 39.7

---

C/C=C1\NCC(C)P1N < C/C=C1/NCC(C)P1N < C=C(C)P(N)C(=N)CC < CCC(=N)P1NC1(C)C
0.0, 0.5, 8.4, 17.0